Easiest reactions found, calculated (gas phase, no zero-point energy; reactants and products apart; closed-shell steps only)

reactant: C[C@H](N)[C@]1(S)CNO1
product: CC(N)C(=S)CNO
reaction energy: -0.39 ± 0.03 eV
barrier: 1.55 ± 0.02 eV

reactant: C[C@H](N)[C@]1(S)CNO1
product: CC(N)C1=CNO1.S
reaction energy: 1.02 ± 0.02 eV
barrier: 2.45 ± 0.03 eV

reactant: C[C@H]1CO[C@](N)(F)C1
product: CC1COC(=N)C1.F
reaction energy: 0.48 ± 0.02 eV
barrier: 1.38 ± 0.02 eV

reactant: C[C@H]1CO[C@](N)(F)C1
product: CC(CO)CC(=N)F
reaction energy: 0.50 ± 0.02 eV
barrier: 2.51 ± 0.02 eV

reactant: C[C@H]1CO[C@](N)(F)C1
product: CC(CF)CC(N)=O
reaction energy: -0.27 ± 0.02 eV
barrier: 3.03 ± 0.03 eV

reactant: C[C@H]1CO[C@](N)(F)C1
product: CC(/C=C(/N)F)CO
reaction energy: 0.99 ± 0.02 eV
barrier: 3.48 ± 0.02 eV

reactant: C[C@H]1CO[C@](N)(F)C1
product: C=C(C)CC(N)(O)F
reaction energy: 0.30 ± 0.02 eV
barrier: 3.65 ± 0.02 eV

reactant: C[C@H]1CO[C@](N)(F)C1
product: CC(C)COC(=N)F
reaction energy: 0.42 ± 0.02 eV
barrier: 4.28 ± 0.02 eV

reactant: COC1C(Cl)=C1C(C)=N
product: C=O.CC(=N)C1=CC1Cl
reaction energy: 0.39 ± 0.03 eV
barrier: 2.06 ± 0.03 eV

reactant: COC1C(Cl)=C1C(C)=N
product: C=O.CC(=N)C1C=C1Cl
reaction energy: 0.69 ± 0.03 eV
barrier: 2.13 ± 0.03 eV

reactant: COC1C(Cl)=C1C(C)=N
product: C=C(N)C1=C(Cl)C1OC
reaction energy: 0.11 ± 0.03 eV
barrier: 2.95 ± 0.03 eV

reactant: COC1C(Cl)=C1C(C)=N
product: C.COC1C(Cl)=C1C#N
reaction energy: 0.41 ± 0.03 eV
barrier: 4.58 ± 0.03 eV

reactant: CN[SiH](CBr)NN
product: C[NH2+][SiH](CBr)[N-]N
reaction energy: 1.81 ± 0.02 eV
barrier: 2.22 ± 0.02 eV

reactant: CN[SiH](CBr)NN
product: CN[SiH](N)NCBr
reaction energy: -2.06 ± 0.02 eV
barrier: 2.94 ± 0.03 eV

reactant: CN(C)C(CO)CCl
product: CN(C)C(Cl)CCO
reaction energy: -0.41 ± 0.02 eV
barrier: 2.37 ± 0.02 eV

reactant: CN(C)C(CO)CCl
product: CNC.OC/C=C/Cl
reaction energy: 0.94 ± 0.02 eV
barrier: 2.69 ± 0.02 eV

reactant: CN(C)C(CO)CCl
product: C=C(CCl)N(C)C.O
reaction energy: 0.28 ± 0.02 eV
barrier: 3.15 ± 0.02 eV

reactant: CN(C)C(CO)CCl
product: C=O.CN(C)CCCl
reaction energy: 0.85 ± 0.02 eV
barrier: 3.97 ± 0.02 eV

reactant: C=C=C(F)C(C)/C(C)=C/F
product: C=C1[C@H](F)C(C)=C(C)[C@@H]1F
reaction energy: -1.65 ± 0.03 eV
barrier: 3.07 ± 0.03 eV

reactant: COC(C)(Cl)C1=CPOC1
product: CO/C(C)=C1\C=POC1.Cl
reaction energy: 0.45 ± 0.03 eV
barrier: 1.63 ± 0.03 eV

reactant: COC(C)(Cl)C1=CPOC1
product: C=C(OC)C1=CPOC1.Cl
reaction energy: 0.66 ± 0.03 eV
barrier: 1.64 ± 0.03 eV

reactant: COC(C)(Cl)C1=CPOC1
product: C/C(Cl)=C1\COPC1.C=O
reaction energy: 0.57 ± 0.03 eV
barrier: 2.26 ± 0.03 eV

reactant: COC(C)(Cl)C1=CPOC1
product: C/C(Cl)=C1/COPC1.C=O
reaction energy: 0.54 ± 0.03 eV
barrier: 2.28 ± 0.03 eV

reactant: COC(C)(Cl)C1=CPOC1
product: C=C(Cl)C1=CPOC1.CO
reaction energy: 0.84 ± 0.03 eV
barrier: 3.13 ± 0.03 eV

reactant: C=C(CC)/C(N)=C/N
product: CCC1=C(N)C(N)C1
reaction energy: 0.36 ± 0.02 eV
barrier: 1.69 ± 0.02 eV

reactant: C=C(CC)/C(N)=C/N
product: CC1(/C(N)=C/N)CC1
reaction energy: 0.36 ± 0.02 eV
barrier: 3.24 ± 0.09 eV

reactant: C=C(CC)/C(N)=C/N
product: CC/C(C)=C(/[NH-])C=[NH2+]
reaction energy: 1.24 ± 0.09 eV
barrier: 3.46 ± 0.02 eV

reactant: C=C1[C@@H]2CO[C@@]1(C)OC2
product: CC1=C2COCC2CO1
reaction energy: 0.10 ± 0.02 eV
barrier: 2.64 ± 0.03 eV

reactant: C=C1[C@@H]2CO[C@@]1(C)OC2
product: CC1=C(C)C(C=O)CO1
reaction energy: -0.40 ± 0.02 eV
barrier: 2.66 ± 0.02 eV

reactant: C=C1[C@@H]2CO[C@@]1(C)OC2
product: C=C1OCC(CO)C1=C
reaction energy: 0.19 ± 0.02 eV
barrier: 2.69 ± 0.02 eV

reactant: C=C1[C@@H]2CO[C@@]1(C)OC2
product: C=CC1(C)OC=CCO1
reaction energy: 0.23 ± 0.02 eV
barrier: 3.27 ± 0.02 eV

reactant: C=C1[C@@H]2CO[C@@]1(C)OC2
product: C=CC1COC(=C)OC1
reaction energy: 0.52 ± 0.02 eV
barrier: 3.87 ± 0.03 eV

reactant: CNCNCO.NC1C=C1O
product: CNCNCO[C@]1(O)C[C@@H]1N
reaction energy: -1.85 ± 0.03 eV
barrier: 1.75 ± 0.03 eV

reactant: C=NCC(C)C1CCC1
product: C=NC.CC=C1CCC1
reaction energy: 1.05 ± 0.03 eV
barrier: 2.46 ± 0.03 eV

reactant: C=NCC(C)C1CCC1
product: C=CC1CCC1.C=NC
reaction energy: 1.10 ± 0.03 eV
barrier: 2.57 ± 0.03 eV

reactant: C=NCC(C)C1CCC1
product: C=C.C=CC(C)CN=C
reaction energy: 0.96 ± 0.03 eV
barrier: 2.92 ± 0.09 eV

reactant: C=NCC(C)C1CCC1
product: C=NCC(C)/C=C/CC
reaction energy: -0.24 ± 0.03 eV
barrier: 3.41 ± 0.09 eV

reactant: C=NCC(C)C1CCC1
product: C=NCC(C)C(=C)CC
reaction energy: -0.23 ± 0.03 eV
barrier: 3.49 ± 0.09 eV

reactant: C=NCC(C)C1CCC1
product: C=NC/C(C)=C/CCC
reaction energy: -0.25 ± 0.03 eV
barrier: 4.37 ± 0.03 eV

reactant: NC1=[BH-]C=[NH+]1
product: N=C[BH-]=C=[NH2+]
reaction energy: -0.32 ± 0.02 eV
barrier: 0.80 ± 0.02 eV

reactant: NC1=[BH-]C=[NH+]1
product: B=CC(=N)N
reaction energy: -0.54 ± 0.02 eV
barrier: 1.03 ± 0.02 eV

reactant: NC1=[BH-]C=[NH+]1
product: NC1[BH-]2C=[N+]21
reaction energy: -0.44 ± 0.02 eV
barrier: 2.52 ± 0.02 eV